Calculated reaction path (gas phase, no zero-point energy; ±0.6 kcal/mol)

C/C(=N\O)NC(C)Br → C/C=[NH+]/C(C)=N/O.[Br-] (dissociation)

Reactant (Å):
C 0.391 -2.170 -0.490
C -0.168 -0.964 0.190
N -0.925 -0.939 1.219
O -1.243 -2.242 1.654
N 0.156 0.255 -0.401
C -0.062 1.475 0.270
C 0.079 2.654 -0.659
Br 1.239 1.733 1.785
H 0.036 -2.213 -1.518
H 0.100 -3.074 0.030
H 1.479 -2.105 -0.511
H -1.753 -2.061 2.445
H 1.001 0.227 -0.949
H -1.012 1.438 0.789
H -0.682 2.584 -1.437
H 1.063 2.656 -1.125
H -0.043 3.586 -0.114

Transition state (Å), 24 kcal/mol above it:
C 0.689 -2.033 0.027
C -0.362 -0.983 0.056
N -1.560 -1.051 0.484
O -1.830 -2.304 1.010
N -0.010 0.296 -0.458
C -0.308 1.411 0.117
C 0.065 2.723 -0.435
Br 2.623 1.060 0.793
H 0.612 -2.619 -0.889
H 0.544 -2.702 0.870
H 1.669 -1.561 0.095
H -2.747 -2.223 1.287
H 0.796 0.326 -1.081
H -0.956 1.335 0.979
H -0.841 3.181 -0.843
H 0.828 2.634 -1.201
H 0.441 3.350 0.368

Product (Å), at 11 kcal/mol:
C 0.743 -1.987 0.351
C -0.305 -0.952 0.149
N -1.572 -1.103 0.130
O -1.915 -2.418 0.412
N 0.146 0.374 -0.086
C -0.502 1.426 0.249
C 0.012 2.777 -0.055
Br 2.856 0.724 -1.316
H 0.420 -2.918 -0.103
H 0.890 -2.165 1.417
H 1.682 -1.651 -0.083
H -2.867 -2.419 0.281
H 1.156 0.489 -0.567
H -1.449 1.288 0.759
H -0.729 3.311 -0.650
H 0.959 2.728 -0.588
H 0.128 3.334 0.876

Bond lengths, start to saddle to product (Å; atoms in order): C6–Br8 2.01, 3.03, 3.77


CN/N=C/C(=O)OC → CN.COC(=O)C#N (loss of methylamine)

Reactant (Å):
C 0.802 1.411 2.535
N 0.578 0.021 2.213
N 0.287 -0.387 0.974
C -0.096 0.480 0.105
C -0.471 0.056 -1.256
O -0.825 0.850 -2.098
O -0.382 -1.260 -1.464
C -0.751 -1.665 -2.785
H 1.516 1.877 1.849
H -0.133 1.970 2.494
H 1.189 1.463 3.548
H 1.120 -0.664 2.704
H -0.183 1.546 0.285
H -1.779 -1.380 -2.997
H -0.642 -2.744 -2.797
H -0.098 -1.203 -3.521

Transition state (Å), 59 kcal/mol above it:
C 1.300 1.594 2.454
N 0.652 0.347 2.051
N 0.876 0.045 0.611
C -0.348 0.093 0.208
C -0.616 -0.094 -1.238
O -0.708 0.812 -2.028
O -0.828 -1.384 -1.539
C -1.179 -1.615 -2.908
H 2.368 1.546 2.253
H 0.859 2.399 1.872
H 1.123 1.762 3.514
H 0.974 -0.443 2.605
H -0.544 0.358 1.651
H -2.090 -1.078 -3.159
H -1.327 -2.685 -2.993
H -0.380 -1.283 -3.565

Product (Å), at -4 kcal/mol:
C 0.280 1.259 3.209
N -0.315 0.484 4.296
N 1.456 0.357 -0.194
C 0.907 0.157 -1.190
C 0.228 -0.045 -2.478
O 0.002 0.850 -3.240
O -0.068 -1.326 -2.640
C -0.723 -1.623 -3.889
H 0.658 0.583 2.445
H -0.492 1.871 2.747
H 1.099 1.918 3.512
H 0.382 -0.106 4.727
H -0.651 1.102 5.022
H -1.660 -1.079 -3.953
H -0.893 -2.691 -3.870
H -0.079 -1.342 -4.716

Bond lengths, start to saddle to product (Å; atoms in order): N2–N3 1.34, 1.49, 4.83; C4–H13 1.08, 1.48, 6.47; N2–H13 2.57, 1.26, 1.01


C#CC(=O)C1(C)CO1 → C#CC(=O)C(=C)CO

Reactant (Å):
C 0.228 -1.185 -2.764
C 0.428 -0.366 -1.902
C 0.667 0.595 -0.836
O 1.312 1.601 -1.022
C 0.092 0.225 0.513
C -1.335 -0.231 0.552
C 0.768 0.785 1.676
O 1.026 -0.568 1.260
H 0.069 -1.897 -3.537
H -1.604 -0.497 1.572
H -1.474 -1.102 -0.086
H -2.000 0.561 0.205
H 0.215 0.871 2.602
H 1.589 1.471 1.527

Transition state (Å), 62 kcal/mol above it:
C 0.221 -1.442 -2.651
C 0.464 -0.555 -1.873
C 0.758 0.497 -0.919
O 1.631 1.316 -1.104
C -0.107 0.563 0.300
C -1.366 -0.062 0.428
C 0.552 0.903 1.568
O 0.804 -0.504 1.599
H 0.023 -2.220 -3.348
H -0.515 -0.761 1.223
H -1.764 -0.614 -0.409
H -2.076 0.401 1.102
H -0.107 1.263 2.357
H 1.466 1.480 1.488

Product (Å), at -11 kcal/mol:
C -0.194 -1.043 -3.052
C 0.222 -0.498 -2.059
C 0.758 0.164 -0.875
O 1.895 0.589 -0.872
C -0.141 0.318 0.299
C -1.451 0.066 0.202
C 0.508 0.776 1.573
O 1.283 -0.258 2.161
H -0.543 -1.522 -3.935
H 0.695 -0.987 2.367
H -1.889 -0.285 -0.722
H -2.110 0.221 1.046
H -0.258 1.137 2.263
H 1.206 1.583 1.366

Bond lengths, start to saddle to product (Å; atoms in order): C5–O8 1.44, 1.91, 2.41; C6–H10 1.09, 1.36, 3.23; O8–H10 2.65, 1.40, 0.96